Computed reactions and barriers (gas phase, no zero-point energy; products apart)

C1=[CH:1]COC[S:2][N:3]=1>>C([CH:1]1COC[S:2]1)#[N:3]
broken S2–N3; formed C1–S2
activation energy 19.2 ± 2.1 kcal/mol; reaction energy -47.1 ± 0.5 kcal/mol

C1=C[CH2:1][O:2][CH2:3][S:4]N=1>>C(C=[CH2:1])#[N+][S-:4].[O:2]=[CH2:3]
broken C1–O2, C3–S4
activation energy 33.9 ± 0.5 kcal/mol; reaction energy 2.5 ± 0.5 kcal/mol

C1=[CH:1]C[O:2][CH2:3][S:4][N:5]=1>>C([CH:1]1C[O:2]1)#[N:5].[CH2:3]=[S:4]
broken O2–C3, S4–N5; formed C1–O2
activation energy 51.9 ± 2.1 kcal/mol; reaction energy 1.9 ± 0.5 kcal/mol

C1=[C:1]=N[S:3][CH2:2]OC1>>C1=[C:1](N=[S:3])[CH2:2]OC1
broken C2–S3; formed C1–C2
activation energy 52.0 ± 2.1 kcal/mol; reaction energy -10.3 ± 2.1 kcal/mol

* * *

CCCC[C@@]1(C)C[C@@H:1]([SH:2])[O:3]N1>>CCCCC(C)(C[CH:1]=[S:2])N[OH:3]
broken C1–O3, S2–H4; formed O3–H4
activation energy 38.7 ± 0.8 kcal/mol; reaction energy 13.3 ± 0.8 kcal/mol

CCCC[C@@]1(C)C[C@@H:1]([SH:2])[O:3][NH:4]1>>CCCCC(C)(C[CH-:1][SH2+:2])[N:4]=[O:3]
broken C1–O3, N4–H5; formed S2–H5
activation energy 94.0 ± 0.8 kcal/mol; reaction energy 81.8 ± 0.8 kcal/mol